Computed reactions, easiest found (gas phase, no zero-point energy; products apart; closed-shell steps only; ±0.03 eV)

# CCCNC(=C=O)CO

| product | barrier (eV) | reaction energy (eV) | kind |
|---|---|---|---|
| C=CC.N=C(C=O)CO | 2.41 | 0.33 | loss of propene |
| O=CC1(CO)CCCN1 | 2.60 | -1.06 |  |
| CCCNC1CO1.[C-]#[O+] | 2.75 | 0.29 | loss of carbon monoxide |
| CCCNC1COC1=O | 2.79 | -0.85 |  |
| C=NC(=C=O)CO.CC | 4.48 | 0.70 | loss of ethane |